Isomers by computed energy, kcal/mol (electronic energies, gas phase; best shapes found; from a machine-learned potential)

| isomer | energy |
|---|---|
| C=CC(=C)/C=C\C#N | 0.0 |
| C=CC1=CC(C#N)C1 | 5.8 ± 0.6 |
| C=C1[C@H]2[C@@H]1CC1=N[C@H]12 | 61.1 ± 0.6 |
| C1=CC2=NCC=C1C2 | 73.7 ± 0.6 |

| isomer | energy |
|---|---|
| CC1=C(C)N(CCl)CCC1 | 0.0 |
| CC1=CCCN(C)C1(C)Cl | 0.8 ± 0.7 |
| CN1CCC[C@]2(C)C[C@]12Cl | 17.8 ± 0.7 |
| C=NCC/C=C(/C)C(C)Cl | 20.4 ± 0.7 |

| isomer | energy |
|---|---|
| O=CCCC(=O)CF | 0.0 |
| OC1(CF)CC=CO1 | 3.8 ± 0.6 |
| C=CCOC(=O)CF | 5.2 ± 0.6 |
| O=C(CF)OC1CC1 | 12.3 ± 0.6 |
| CC1CO/C(=C/F)O1 | 20.0 ± 0.6 |
| CC1CO/C(=C\F)O1 | 20.0 ± 0.6 |
| C=CCO/C(O)=C\F | 35.4 ± 0.6 |

| isomer | energy |
|---|---|
| O=CCCC(=O)CBr | 0.0 |
| C/C=C\OC(=O)CBr | 2.9 ± 0.6 |
| OC1(CBr)CC=CO1 | 4.1 ± 0.6 |
| C=CCOC(=O)CBr | 5.7 ± 0.6 |
| CC1CO/C(=C/Br)O1 | 16.6 ± 0.6 |
| BrC=C1OCCCO1 | 21.9 ± 0.6 |
| C=CCO/C(O)=C\Br | 33.6 ± 0.6 |

| isomer | energy |
|---|---|
| C1=CCCOCC1 | 0.0 |
| C/C=C\C=C\CO | 4.8 ± 0.3 |
| C/C=C\C=C/CO | 6.5 ± 0.3 |
| C=C/C=C\CCO | 7.2 ± 0.3 |
| C=CCC1CCO1 | 17.9 ± 0.3 |

| isomer | energy |
|---|---|
| CC1C=CC(=O)O1 | 0.0 |
| O=C1C=CCCO1 | 5.3 ± 0.3 |
| C=C/C=C\C(=O)O | 9.3 ± 0.3 |
| O=C(O)C1C=CC1 | 22.2 ± 0.3 |
| OC1=CC=CCO1 | 23.7 ± 0.3 |
| O[C@]12CC=C[C@H]1O2 | 36.3 ± 0.3 |
| O=C=C/C=C\CO | 37.0 ± 0.3 |
| OC1=C[C@H]2C[C@H]2O1 | 38.7 ± 0.3 |
| C=CC=C=C(O)O | 53.7 ± 0.3 |

| isomer | energy |
|---|---|
| NC1CCSC(=O)OC1 | 0.0 |
| C=CC(N)COC(=O)S | 10.0 ± 0.6 |
| NC1CCOC(=S)OC1 | 17.4 ± 0.6 |
| C=CC(N)COC(O)=S | 18.5 ± 0.6 |

| isomer | energy |
|---|---|
| C/C=C/C=S | 0.0 |
| C/C=C\C=S | 1.8 ± 0.4 |
| C=C/C=C\S | 4.3 ± 0.4 |
| S=CC1CC1 | 10.2 ± 0.4 |
| SC1C=CC1 | 16.0 ± 0.4 |

| isomer | energy |
|---|---|
| O=C1CSCCCO1 | 0.0 |
| C=CCSCC(=O)O | 5.5 ± 0.6 |
| C=CCOC(=O)CS | 13.9 ± 0.6 |
| OC1(CS)C=CCO1 | 17.5 ± 0.6 |
| CC1CO/C(=C\S)O1 | 23.5 ± 0.6 |
| C=CCO/C(O)=C/S | 36.5 ± 0.6 |
| C=CCOC1(O)CS1 | 38.5 ± 0.6 |
| C=CCO/C(O)=C\S | 40.9 ± 0.6 |

| isomer | energy |
|---|---|
| CC(C=O)=C1CC1 | 0.0 |
| CC1=COC12CC2 | 21.1 ± 0.3 |
| CC1[C]OC12CC2 | 55.9 ± 0.3 |